Computed reactant, transition state and product (gas phase, electronic energies; from a machine-learned potential, ±0.7 kcal/mol)

C/C(=C/N)[C@H](C=O)[C@@H](C)O → C[C@@H](O)[C@@H](C=O)[C@H](C)C=N

23
reactant, positions in Å
C 0.025 1.876 -1.338
C -0.455 0.516 -0.915
C -1.009 -0.318 -1.811
N -1.525 -1.586 -1.546
C -0.306 0.094 0.531
C -0.513 1.264 1.463
O -1.431 1.359 2.240
C 1.083 -0.520 0.793
C 1.204 -1.093 2.186
O 1.327 -1.583 -0.116
H -0.549 2.676 -0.868
H 1.074 2.039 -1.076
H -0.067 1.993 -2.417
H -1.142 0.019 -2.831
H -1.659 -2.151 -2.366
H -1.044 -2.099 -0.824
H -1.068 -0.647 0.782
H 0.255 2.058 1.412
H 1.841 0.261 0.653
H 1.056 -0.321 2.939
H 2.189 -1.532 2.325
H 0.452 -1.868 2.336
H 1.202 -1.227 -1.002

23
transition state, 43.0 kcal/mol above the reactant
C -0.034 1.894 -1.520
C -0.104 0.482 -0.971
C -0.923 -0.427 -1.702
N -0.910 -1.696 -1.388
C -0.192 0.285 0.564
C -0.112 1.562 1.342
O -0.883 1.872 2.221
C 1.009 -0.657 0.943
C 0.657 -1.528 2.132
O 1.313 -1.393 -0.197
H -0.836 2.531 -1.140
H 0.912 2.368 -1.265
H -0.098 1.886 -2.609
H -1.489 -0.117 -2.577
H -1.395 -2.367 -1.956
H -0.070 -1.929 -0.750
H -1.128 -0.211 0.830
H 0.753 2.210 1.110
H 1.864 -0.016 1.214
H 0.377 -0.919 2.994
H 1.505 -2.152 2.403
H -0.183 -2.178 1.882
H 0.909 -0.289 -1.013

23
product, +0.2 kcal/mol relative to the reactant
C -0.566 1.897 -1.363
C 0.030 0.518 -1.046
C -0.710 -0.489 -1.884
N -1.203 -1.567 -1.422
C -0.019 0.190 0.456
C 0.233 1.439 1.263
O -0.540 1.920 2.054
C 1.037 -0.846 0.897
C 0.681 -1.428 2.254
O 1.245 -1.865 -0.058
H -1.580 1.976 -0.969
H 0.027 2.699 -0.929
H -0.605 2.061 -2.439
H -0.819 -0.207 -2.934
H -1.683 -2.089 -2.150
H 0.372 -2.173 -0.334
H -1.018 -0.167 0.707
H 1.226 1.906 1.101
H 2.002 -0.331 0.967
H 0.551 -0.647 3.004
H 1.464 -2.108 2.584
H -0.254 -1.985 2.180
H 1.071 0.504 -1.387

Bond lengths, start to saddle to product (Å; atoms in order): N4-H16 1.01, 1.08, 2.01; O10-H23 0.96, 1.43, 2.72; C2-H23 2.41, 1.27, 1.10; O10-H16 2.53, 1.58, 0.97


O=C(O)C(CB(O)O)OC(F)(F)F → OB1CC(OC(F)(F)F)C(O)(O)O1

19
reactant, positions in Å
C -0.662 1.152 0.302
C 0.125 -0.136 0.434
C 0.027 -0.959 -0.848
O -1.000 -1.166 -1.442
O 1.225 -1.377 -1.264
B -0.313 2.033 -0.971
O -0.642 1.666 -2.241
O 0.332 3.212 -0.780
O -0.476 -0.864 1.521
C 0.241 -1.871 2.043
F -0.420 -2.350 3.077
F 0.437 -2.866 1.170
F 1.450 -1.481 2.458
H -0.507 1.732 1.211
H -1.717 0.871 0.259
H 1.173 0.049 0.661
H 1.088 -1.873 -2.082
H -1.109 0.828 -2.286
H 0.475 3.676 -1.609

19
transition state, 48.3 kcal/mol above the reactant
C -0.495 1.307 0.565
C 0.192 -0.034 0.469
C 0.061 -0.618 -0.940
O -1.075 -0.837 -1.516
O 1.120 -1.253 -1.350
B -0.278 2.022 -0.836
O -0.068 1.180 -1.875
O -0.332 3.379 -0.936
O -0.437 -0.943 1.390
C 0.273 -2.001 1.820
F -0.401 -2.566 2.803
F 0.465 -2.915 0.865
F 1.481 -1.658 2.275
H -0.145 1.855 1.436
H -1.566 1.131 0.698
H 1.254 0.038 0.695
H 0.898 -1.685 -2.187
H -1.009 0.214 -1.913
H -0.211 3.661 -1.845

19
product, +9.8 kcal/mol relative to the reactant
C -0.381 1.409 0.727
C 0.204 0.023 0.526
C 0.110 -0.250 -0.997
O -1.062 -0.899 -1.363
O 1.204 -0.978 -1.388
B -0.130 2.027 -0.692
O 0.123 1.034 -1.614
O -0.164 3.328 -1.044
O -0.517 -0.923 1.314
C 0.105 -2.064 1.650
F -0.662 -2.700 2.518
F 0.319 -2.872 0.613
F 1.295 -1.848 2.223
H 0.045 1.936 1.574
H -1.458 1.318 0.897
H 1.260 -0.004 0.790
H 0.979 -1.423 -2.210
H -1.552 -0.300 -1.932
H 0.011 3.463 -1.977

Bond lengths, start to saddle to product (Å; atoms in order): O7-H18 0.96, 1.35, 2.16; C3-O7 3.05, 2.03, 1.42; O4-H18 2.17, 1.13, 0.96


C[C@@H](S)[C@@H](C)C=S → CC1[CH-][SH+]SC1C

17
reactant, positions in Å
C -0.213 1.868 -0.728
C 0.594 0.742 -0.096
S 0.921 1.057 1.665
C 0.011 -0.666 -0.374
C 0.958 -1.775 0.044
C -1.371 -0.785 0.198
S -1.869 -1.831 1.324
H 0.325 2.809 -0.642
H -0.393 1.663 -1.785
H -1.175 1.996 -0.233
H 1.596 0.746 -0.528
H -0.355 1.002 2.069
H -0.121 -0.700 -1.464
H 0.565 -2.748 -0.243
H 1.102 -1.775 1.122
H 1.926 -1.632 -0.437
H -2.089 -0.068 -0.198

17
transition state, 33.7 kcal/mol above the reactant
C -0.458 1.929 -0.576
C 0.463 0.881 0.034
S 0.583 1.063 1.807
C 0.075 -0.591 -0.483
C 1.156 -1.597 -0.110
C -1.273 -0.873 0.022
S -1.523 -0.924 1.664
H -0.067 2.925 -0.378
H -0.552 1.799 -1.657
H -1.447 1.871 -0.125
H 1.480 0.989 -0.353
H -0.215 -0.891 2.047
H 0.029 -0.507 -1.571
H 0.948 -2.564 -0.565
H 1.242 -1.729 0.966
H 2.123 -1.245 -0.468
H -2.151 -0.630 -0.561

17
product, +28.8 kcal/mol relative to the reactant
C -0.442 1.945 -0.675
C 0.404 0.892 0.027
S 0.308 1.057 1.826
C 0.046 -0.567 -0.477
C 1.186 -1.529 -0.163
C -1.265 -0.927 0.133
S -1.280 -0.756 1.777
H -0.162 2.944 -0.345
H -0.313 1.886 -1.757
H -1.497 1.804 -0.441
H 1.462 1.032 -0.206
H -0.227 -1.498 2.136
H -0.072 -0.504 -1.561
H 0.931 -2.542 -0.467
H 1.432 -1.530 0.899
H 2.086 -1.224 -0.694
H -2.183 -0.579 -0.320

Bond lengths, start to saddle to product (Å; atoms in order): S3-H12 1.34, 2.13, 2.63; S3-S7 4.03, 2.90, 2.41; S7-H12 3.30, 1.36, 1.34